Addition: 10 computed examples (electronic energies, gas phase; relative to separate molecules; closed-shell steps only; machine-learned potential)

(barrier, reaction energy; kcal/mol)
CC(CBr)N=O.CNC=N | CNC(N)O/N=C(/C)CBr | 16 ± 1 | -28 ± 1
O/C(Cl)=C(\F)Br.S=C=NP1C=N1 | O=C(Cl)C(F)(Br)/C(S)=N/P1C=N1 | 27 ± 1 | -18 ± 1
C=C=C=C(N)Br.C=NOCC=O | C=C=C(CNOCC=O)C(=N)Br | 28 ± 1 | -27 ± 1
C=CC(=O)CN.NC(O)(O)PO | C=C[C@](O)(CN)O[C@@](N)(O)PO | 36 ± 1 | -7 ± 1
CONCS.O=C=C1CC=N1 | CONCSC1CC(C=O)=N1 | 39 ± 1 | -31 ± 1
O/C(Cl)=C(\F)Br.S=C=NP1C=N1 | F/C(Br)=C(/Cl)O/C(S)=N\P1C=N1 | 39 ± 1 | +7 ± 1
C/N=C\SSC.C=COCC | C=N[C@H](SSC)[C@@H](C)OCC | 43 ± 1 | -18 ± 1
CC1=NOC1Br.CN(N)C=C=S | CN(C=C=S)N[C@]1(C)NO[C@H]1Br | 44 ± 1 | -15 ± 1
OCS/N=C/F.SN1CC=CC1 | F/C=N/SCOC1CCN(S)C1 | 54 ± 1 | -17 ± 1
CSCC=S.N#CP1C=CC1 | CSCC(=S)C(=N)P1C=CC1 | 60 ± 2 | -7 ± 1